Calculated reactions (gas phase, no zero-point energy; closed-shell steps only; ±2 kJ/mol)

From FCc1ccco1
- C=C1OC=CC1F: barrier 266 kJ/mol  ([1,3] shift of a group)
- C=C1C=CC(F)O1: barrier 319 kJ/mol  ([1,5] shift of a group)
- O=C/C=C\C=C/F: barrier 343 kJ/mol
- O/C=C\C=C=CF: barrier 351 kJ/mol
- F/C=C1\C=CCO1: barrier 361 kJ/mol  ([1,5] hydrogen shift)
- F/C=C1/C=CCO1: barrier 374 kJ/mol  ([1,5] hydrogen shift)
- C=C=CC(=O)CF: barrier 378 kJ/mol
- O=CC=C=CCF: barrier 380 kJ/mol
- FC1=CC=COC1: barrier 432 kJ/mol
- O=CCC=C=CF: barrier 449 kJ/mol

* * *

From Nc1ccc(CF)cc1
- N=C1C=CC(CF)=CC1: barrier 338 kJ/mol  ([1,3] hydrogen shift)
- NC1C=CC(=CF)C=C1: barrier 419 kJ/mol  ([1,5] hydrogen shift)